Loss of hydrogen fluoride, calculated reaction energy and barrier (gas phase, electronic energies; products apart; closed-shell steps only; ±0.5 kcal/mol)

reaction energy, barrier in kcal/mol
CNCC(=N)F | F.N=C1CNC1 | 26.3 | 86.2
C=C[C@@H](F)[C@@H](C)O | C=CC(C)C=O.F | 5.9 | 62.2
FC1CCN=C(Br)C1 | BrC1=NCC=CC1.F | 13.2 | 62.9
CC(=O)C/C(N)=C(\O)F | CC(=O)CC(N)=C=O.F | 17.1 | 54.3
CSC(C)(C)CF | CSC1(C)CC1.F | 19.0 | 87.8
C[C@@]1(F)NCS[Si@H]1O | CC1=NCS[SiH]1O.F | 6.2 | 39.5